Calculated reactions (electronic energies, gas phase; closed-shell steps only; ±3 kJ/mol)

reactant: Cl/N=C(/N=[C:2]=[O:1])C1C[CH2:3]1
product: Cl/N=C1/N=[C:2]([OH:1])[C@@H:3]2C[C@H]12
bonds: broken C3–H4; formed O1–H4, C2–C3
reaction energy: -5 kJ/mol
barrier: 333 kJ/mol

reactant: O=[C:1]=[N:2]/C(=[N:3]/Cl)[CH:4]1CC1
product: O=[C:1]1[NH:2]C(=[C:4]2CC2)[N:3]1Cl
bonds: broken C4–H5; formed C1–N3, N2–H5
reaction energy: 135 kJ/mol
barrier: 445 kJ/mol